Computed reactions, easiest found (gas phase, electronic energies; relative to separate molecules; products apart, ions in contact; closed-shell steps only)

reaction, reaction energy, barrier (kJ/mol)
C=NC1=CON=C1C.SNC1=CC2=NC=NN12>>CC1=NO[C@@H]2C1=NC[C@H]1C3=NC=NN3[C@@]21NS,-235 ± 5,54 ± 5
CCO[C@@H](C)[C@@H]1C[C@@H]1CO>>CCO[C@@H](C)[C@H](C)/C=C/O,-40 ± 2,309 ± 9
CCO[C@@H](C)[C@@H]1C[C@@H]1CO>>C/C=C1\CC1CO.CCO,+105 ± 2,314 ± 2
CCO[C@@H](C)[C@@H]1C[C@@H]1CO>>CCOC(C)C1C=C1.CO,+213 ± 2,425 ± 9
CC1NC(=S)O1>>CC=N.O=C=S,-61 ± 2,131 ± 2
CC1NC(=S)O1>>CC=O.N=C=S,+12 ± 2,176 ± 2
COC[N+]#CC[SiH2]Cl>>C=O.C[N+]#CC[SiH2]Cl,-8 ± 2,254 ± 2
C=C(O)N=C=N.OC1=CC1CF>>N=C1N=C(O)C[C@@H]2[C@H](CF)[C@]12O,-338 ± 4,80 ± 4
C=C(O)N=C=N.OC1=CC1CF>>C=C(O)N[C]N[C@@H]1C(=O)[C@H]1CF,-30 ± 4,173 ± 4
C=C(O)N=C=N.OC1=CC1CF>>C/C(O)=N\C(=N)[C@@H](F)[C@@H]1C=C1O,-171 ± 4,217 ± 4
CC(C)ON=C=C=S>>CC(C)=O.N#CC=S,-223 ± 2,84 ± 2
CC(C)ON=C=C=S>>C=CC.O=NC=C=S,+67 ± 2,211 ± 2
CC(C)ON=C=C=S>>CC(C)C(=C=S)N=O,-56 ± 2,221 ± 3
C/C=C(/C)NN.C=C(CCl)SC>>C=C(CC(C)/C(C)=[NH+]/N)SC.[Cl-],-79 ± 4,125 ± 4
C/C=C(/C)NN.C=C(CCl)SC>>C=C[C@@](C)(NN)[C@@](C)(CCl)SC,-59 ± 4,143 ± 4
C/C=C(/C)NN.C=C(CCl)SC>>C/C=C(/C)NNCC(CCl)SC,-74 ± 4,308 ± 4
C#CC(C)(N)Br.CP12=NC1C2O>>C=C(N1C=C(O)P1C)C(C)(N)Br,-154 ± 4,143 ± 4
C#CC(C)(N)Br.CP12=NC1C2O>>C=C(OC1C2N=P21C)C(C)(N)Br,-151 ± 4,220 ± 4